Calculated reactions, lowest barriers found (gas phase, electronic energies; products apart; closed-shell steps only; ±3 kJ/mol)

reactant: COP(C)(=O)OCN(C)C
product: COP1(C)(O)CN(C)CO1
barrier: 283 kJ/mol
reaction energy: 143 kJ/mol

reactant: COP(C)(=O)OCN(C)C
product: C=P(O)(OC)OCN(C)C
barrier: 286 kJ/mol
reaction energy: 189 kJ/mol

reactant: COP(C)(=O)OCN(C)C
product: COP(=O)(O)CCN(C)C
barrier: 310 kJ/mol
reaction energy: -35 kJ/mol

reactant: COP(C)(=O)OCN(C)C
product: C=[P+]([O-])OCN(C)C.CO
barrier: 320 kJ/mol
reaction energy: 291 kJ/mol

reactant: COP(C)(=O)OCN(C)C
product: C=[P+]([O-])OC.CN(C)CO
barrier: 326 kJ/mol
reaction energy: 300 kJ/mol

reactant: COP(C)(=O)OCN(C)C
product: C=NC.C=O.CO[PH](C)=O
barrier: 374 kJ/mol
reaction energy: 281 kJ/mol

* * *

reactant: COP(C)(=O)OCC(=O)O
product: COP1(C)(O)OCC(=O)O1
barrier: 80 kJ/mol
reaction energy: 35 kJ/mol

reactant: COP(C)(=O)OCC(=O)O
product: COP1(C)(O)OC=C(O)O1
barrier: 219 kJ/mol
reaction energy: 160 kJ/mol

reactant: COP(C)(=O)OCC(=O)O
product: COP1(C)(O)OC1C(=O)O
barrier: 220 kJ/mol
reaction energy: 185 kJ/mol

reactant: COP(C)(=O)OCC(=O)O
product: C=P1(OC)OCC(O)(O)O1
barrier: 251 kJ/mol
reaction energy: 212 kJ/mol

reactant: COP(C)(=O)OCC(=O)O
product: C=P(O)(OC)OCC(=O)O
barrier: 279 kJ/mol
reaction energy: 183 kJ/mol

reactant: COP(C)(=O)OCC(=O)O
product: CP1(O)(OCC(=O)O)CO1
barrier: 305 kJ/mol
reaction energy: 223 kJ/mol

* * *

reactant: COP(C)(=O)OCCO
product: COP1(C)(O)OCCO1
barrier: 115 kJ/mol
reaction energy: 53 kJ/mol

reactant: COP(C)(=O)OCCO
product: C=CO.COP(C)(=O)O
barrier: 224 kJ/mol
reaction energy: 54 kJ/mol

reactant: COP(C)(=O)OCCO
product: C=P(O)(OC)OCCO
barrier: 287 kJ/mol
reaction energy: 172 kJ/mol

reactant: COP(C)(=O)OCCO
product: C=COP(C)(=O)OC.O
barrier: 336 kJ/mol
reaction energy: 59 kJ/mol

* * *

reactant: COP(C)(=O)OCC(F)F
product: COP1(C)(O)OC1C(F)F
barrier: 257 kJ/mol
reaction energy: 198 kJ/mol

reactant: COP(C)(=O)OCC(F)F
product: C=C(F)F.COP(C)(=O)O
barrier: 258 kJ/mol
reaction energy: 65 kJ/mol

reactant: COP(C)(=O)OCC(F)F
product: COP1(C)(O)OCC1(F)F
barrier: 263 kJ/mol
reaction energy: 161 kJ/mol

reactant: COP(C)(=O)OCC(F)F
product: C=P(O)(OC)OCC(F)F
barrier: 275 kJ/mol
reaction energy: 179 kJ/mol

reactant: COP(C)(=O)OCC(F)F
product: COP(C)(=O)O/C=C/F.F
barrier: 303 kJ/mol
reaction energy: 96 kJ/mol